Calculated reactions, lowest barriers found (electronic energies, gas phase; reactants and products apart; closed-shell steps only; from a machine-learned potential)

Start: C=C1CN(N)CCN1

| product | barrier (kcal/mol) | reaction energy (kcal/mol) |
|---|---|---|
| CC1=[NH+]CCN([NH-])C1 | 44 ± 1 | +43 ± 1 |
| C=C(C)NC/C=N/N | 62 ± 1 | +2 ± 1 |
| C=CN(N)CC(C)=N | 63 ± 1 | +6 ± 1 |
| C=C1C=NCCN1.N | 71 ± 1 | -14 ± 1 |
| C=C1CN(N)[CH-]C[NH2+]1 | 79 ± 1 | +75 ± 1 |
| C=NC(=C)CN(C)N | 119 ± 1 | +21 ± 1 |

Start: C=C[C@H]1[C@@H](C)CC[C@]1(C)N

| product | barrier (kcal/mol) | reaction energy (kcal/mol) |
|---|---|---|
| C=C(N)CCC(C)/C=C/C | 58 ± 1 | +10 ± 1 |
| C/C=C/C(C)CCC(C)=N | 76 ± 2 | +7 ± 1 |
| C=C[C@H](C(C)=N)[C@@H](C)CC | 100 ± 1 | +9 ± 1 |
| C=C[C@H](C(=C)N)[C@@H](C)CC | 107 ± 1 | +13 ± 1 |

Start: C=CP(O)CC.CCCC=C=S

| product | barrier (kcal/mol) | reaction energy (kcal/mol) |
|---|---|---|
| CC/C=C/C(=S)CCP(O)CC | 35 ± 1 | -34 ± 1 |